Calculated reaction energies (gas phase, no zero-point energy; reactants and products apart; ±0.6 kcal/mol)

Start: CBC.CN(C)C#N
1. CB(C)/N=C/N(C)C; ΔE = -48.1 kcal/mol  (addition)
2. C.CBCN(C)C#N; ΔE = -2.2 kcal/mol
Start: C=CCC#N.CCO
1. CCOC(C)CC#N; ΔE = -20.2 kcal/mol  (addition)
2. C=CCC(=N)OCC; ΔE = -13.1 kcal/mol  (addition)
3. CCOCCCC#N; ΔE = -19.0 kcal/mol  (addition)
4. N#CCCCCCO; ΔE = -24.0 kcal/mol  (addition)
5. C=CCC(=N)CCO; ΔE = -5.6 kcal/mol  (addition)
Start: CCO.CP(C)C#N
1. CCOC(=N)P(C)C; ΔE = -7.5 kcal/mol  (addition)
2. CCO/N=C/P(C)C; ΔE = 29.8 kcal/mol  (addition)
3. CCCP(C)C#N.O; ΔE = -11.2 kcal/mol
4. CC(O)C(=N)P(C)C; ΔE = -6.3 kcal/mol  (addition)